Loss of bromomethane, calculated (electronic energies, gas phase; reactants and products apart; closed-shell steps only; machine-learned potential)

reaction energy in kcal/mol
CC(=O)CBr → C=C=O.CBr: 26.1 ± 0.3
OB(O)CBr → CBr.O=BO: 27.6 ± 0.4
CC(C)(C)CBr → C=C(C)C.CBr: 25.0 ± 0.4
NC(=O)CBr → CBr.N=C=O: 15.2 ± 0.3
CP(C)CBr → C=PC.CBr: 31.6 ± 0.4
CSCBr → C=S.CBr: 25.8 ± 0.3
CN(C)CBr → C=NC.CBr: 21.7 ± 0.4
CSC(C)(O)CBr → CBr.CSC(C)=O: 3.8 ± 0.5
COCBr → C=O.CBr: 11.1 ± 0.3
CCO.FC(F)(F)OCBr → CBr.CC=O.OC(F)(F)F: -2.3 ± 0.7
C[Si](C)(C)CBr → C=[Si](C)C.CBr: 54.0 ± 0.4
CC(C)CBr → C=CC.CBr: 26.3 ± 0.4